Loss of ethanol, calculated (gas phase, no zero-point energy; products apart; closed-shell steps only; from a machine-learned potential, ±0.7 kcal/mol)

(reaction energy, barrier; kcal/mol)
CCO[C@](N)(S)[C@@H](C)CC → CCC(C)C(N)=S.CCO: -1, 30
CCO[C@](N)(S)[C@@H](C)CC → CCC(C)C(=N)S.CCO: 10, 52
CCO[C@](N)(F)[C@@H](C)F → CC(F)C(=N)F.CCO: 19, 62
CCOC(C)(COC)C(F)=S → C=C(COC)C(F)=S.CCO: 15, 68
CCOC(CBr)=C(C)C → CC(C)=C=CBr.CCO: 31, 74
C/C=C(\CS)OCC → CC#CCS.CCO: 32, 81